Calculated reactions, lowest barriers found (gas phase, electronic energies; products apart; closed-shell steps only; from a machine-learned potential)

**B/C=C(\CC(Cl)Br)ON**
1. B/C=C(\C=C\Cl)ON.Br; energy change 69 ± 3 kJ/mol   barrier 249 ± 3 kJ/mol

* * *

**S=C1S[C@@H]2CC[C@H]1C2**
1. S=C(S)C1CC=CC1; energy change 76 ± 2 kJ/mol   barrier 295 ± 9 kJ/mol
2. S=CSC1CC=CC1; energy change 96 ± 2 kJ/mol   barrier 304 ± 3 kJ/mol
3. SC1=C2CCC(C2)S1; energy change 219 ± 3 kJ/mol   barrier 305 ± 2 kJ/mol